Calculated reaction path (gas phase, no zero-point energy; ±0.6 kcal/mol)

O/C=C(\CF)CBr → C=C(C=O)CBr.F (loss of hydrogen fluoride)

Start (Å)
O -1.07 -0.24 -2.14
C -0.41 -0.77 -1.09
C 0.05 -0.14 -0.00
C -0.12 1.31 0.31
F -0.56 2.03 -0.81
C 0.78 -0.93 1.02
Br -0.23 -1.03 2.72
H -1.14 0.71 -2.01
H -0.25 -1.83 -1.21
H 0.82 1.76 0.62
H -0.87 1.47 1.09
H 0.93 -1.95 0.71
H 1.72 -0.48 1.31

Saddle point (Å), 30.4 kcal/mol above the start
O -0.96 -0.04 -1.90
C -0.27 -0.74 -1.09
C 0.31 -0.17 0.04
C 0.36 1.22 0.01
F -1.41 1.75 -0.46
C 0.61 -0.98 1.24
Br -0.96 -1.23 2.40
H -1.26 0.90 -1.32
H -0.21 -1.81 -1.30
H 0.62 1.73 -0.90
H 0.53 1.78 0.93
H 0.93 -1.98 0.98
H 1.35 -0.52 1.89

Product (Å), -3.1 kcal/mol from the start
O -1.17 -0.14 -1.65
C -0.62 -0.76 -0.76
C 0.21 -0.17 0.31
C 0.47 1.14 0.34
F -1.13 2.41 -2.26
C 0.74 -1.12 1.33
Br -0.73 -1.85 2.39
H -1.20 1.50 -2.09
H -0.72 -1.86 -0.73
H 0.09 1.81 -0.41
H 1.08 1.56 1.13
H 1.22 -1.99 0.88
H 1.41 -0.64 2.03

Bond lengths, start to saddle to product (Å; atoms in order): O1–H8 0.96, 1.15, 1.70; C4–F5 1.40, 1.91, 3.31; F5–H8 1.87, 1.22, 0.94


O=[N+]([O-])OCc1ccco1 → C=C1OC=CC1O[N+](=O)[O-] ([3,3] sigmatropic shift)

Start (Å)
C -0.65 -0.24 1.34
O 0.16 0.66 2.13
N 1.52 0.29 2.17
O 1.82 -0.77 1.69
O 2.20 1.11 2.70
C -0.48 -0.04 -0.11
C 0.20 -0.72 -1.07
C -0.03 -0.02 -2.29
C -0.82 1.03 -1.98
O -1.11 1.04 -0.66
H -1.66 0.03 1.66
H -0.44 -1.27 1.62
H 0.79 -1.60 -0.91
H 0.35 -0.26 -3.27
H -1.25 1.83 -2.56

Saddle point (Å), 38.2 kcal/mol above the start
C -1.24 -0.57 1.13
O 0.58 0.38 2.47
N 1.37 -0.17 1.68
O 1.69 -1.35 1.78
O 1.75 0.50 0.65
C -0.78 -0.07 -0.03
C 0.40 -0.40 -0.76
C 0.45 0.49 -1.85
C -0.60 1.34 -1.68
O -1.35 1.05 -0.60
H -2.08 -0.11 1.63
H -0.81 -1.47 1.53
H 0.97 -1.30 -0.61
H 1.19 0.54 -2.63
H -0.93 2.19 -2.25

Product (Å), 15.8 kcal/mol from the start
C -1.61 -0.79 0.89
O 2.29 0.47 2.57
N 1.69 -0.16 1.75
O 1.35 -1.32 1.77
O 1.35 0.60 0.62
C -0.93 -0.08 -0.01
C 0.54 -0.11 -0.36
C 0.57 0.74 -1.59
C -0.65 1.26 -1.74
O -1.57 0.86 -0.82
H -2.67 -0.63 1.02
H -1.10 -1.51 1.49
H 0.93 -1.12 -0.46
H 1.43 0.92 -2.19
H -1.03 1.94 -2.48

Changing bonds at start, saddle and product (Å; atoms numbered as listed): C1–O2 1.45, 2.45, 4.43; O5–C7 4.65, 2.15, 1.46


O=[N+]([O-])OCC1CCC1 → O=CC1CCC1.O=NO

Start (Å)
C 0.17 -0.84 1.35
O 1.52 -1.03 0.87
N 2.40 0.02 1.17
O 3.48 -0.14 0.69
O 1.99 0.93 1.85
C -0.71 -0.16 0.33
C -0.90 -0.81 -1.05
C -0.99 0.61 -1.65
C -0.25 1.13 -0.39
H 0.21 -0.31 2.30
H -0.16 -1.86 1.53
H -1.68 0.01 0.80
H 0.01 -1.31 -1.37
H -1.75 -1.49 -1.18
H -2.02 0.96 -1.67
H -0.53 0.79 -2.61
H 0.82 1.13 -0.56
H -0.55 2.08 0.03

Saddle point (Å), 44.5 kcal/mol above the start
C 0.31 -0.96 1.08
O 1.50 -1.17 0.63
N 2.50 0.24 1.69
O 3.65 0.58 1.68
O 1.61 0.72 2.41
C -0.69 -0.24 0.20
C -1.04 -0.88 -1.17
C -1.07 0.54 -1.77
C -0.21 1.01 -0.58
H 0.63 -0.06 1.95
H -0.08 -1.72 1.77
H -1.59 -0.02 0.77
H -0.20 -1.45 -1.55
H -1.95 -1.48 -1.23
H -2.07 0.97 -1.73
H -0.66 0.68 -2.77
H 0.85 0.93 -0.80
H -0.42 1.99 -0.14

Product (Å), -26.7 kcal/mol from the start
C -0.12 -1.43 1.10
O 0.99 -1.16 1.51
N 3.63 1.05 1.25
O 4.28 2.03 1.29
O 2.33 1.29 1.67
C -0.98 -0.53 0.29
C -1.35 -1.03 -1.13
C -1.21 0.43 -1.62
C -0.38 0.74 -0.35
H 1.90 0.41 1.59
H -0.54 -2.43 1.32
H -1.88 -0.31 0.86
H -0.57 -1.67 -1.54
H -2.32 -1.52 -1.25
H -2.17 0.95 -1.60
H -0.73 0.59 -2.58
H 0.69 0.60 -0.53
H -0.53 1.68 0.15

Bond lengths, start to saddle to product (Å; atoms in order): C1–H10 1.09, 1.30, 2.78; O2–N3 1.40, 2.03, 3.45; O5–H10 2.21, 1.33, 0.98